Computed reactions, easiest found (electronic energies, gas phase; products apart; from a machine-learned potential, ±0.5 kcal/mol)

COC(C)(Br)C(=S)C(C)(C)S
1. Br.C=C(OC)C(=S)C(C)(C)S; activation energy 32 kcal/mol, reaction energy +17 kcal/mol  (loss of hydrogen bromide)
2. CO[C@](C)(Br)[C@@]1(S)SC1(C)C; activation energy 36 kcal/mol, reaction energy -2 kcal/mol
3. C/C(Br)=C(/S)C(C)(C)S.C=O; activation energy 49 kcal/mol, reaction energy +16 kcal/mol  (loss of formaldehyde)
N#CC(Cl)SCO
1. N#C[CH-][S+](Cl)CO; activation energy 37 kcal/mol, reaction energy +20 kcal/mol  ([1,2] shift of a group)
2. N=C=CCl.OC=S; activation energy 53 kcal/mol, reaction energy +31 kcal/mol
3. C=O.N#CC(S)Cl; activation energy 53 kcal/mol, reaction energy +21 kcal/mol  (loss of formaldehyde)
4. N=C1OCSC1Cl; activation energy 60 kcal/mol, reaction energy -8 kcal/mol
5. OCSC1N=C1Cl; activation energy 62 kcal/mol, reaction energy +34 kcal/mol
6. OCSC1(Cl)C=N1; activation energy 83 kcal/mol, reaction energy +35 kcal/mol